Calculated reactions (electronic energies, gas phase; relative to separate molecules; from a machine-learned potential, ±0.5 kcal/mol)

COc1ccc(/[CH:1]=[CH:2]/O)cc1.[BrH:3]>>COc1ccc([CH2:1][CH:2](O)[Br:3])cc1
broken Br3-H4; formed C1-H4, C2-Br3
Ea = 21 kcal/mol

CO[c:1]1ccc(/C=C/O)c[cH:2]1.[BrH:3]>>CO[C:1]1([Br:3])C=CC(/C=C/O)=C[CH2:2]1
broken Br3-H4; formed C1-Br3, C2-H4
Ea = 30 kcal/mol

CO[c:2]1cc[c:1](/C=C/O)cc1.[BrH:3]>>CO[C@:2]1([Br:3])C=C[C@H:1](/C=C/O)C=C1
broken Br3-H4; formed C1-H4, C2-Br3
Ea = 32 kcal/mol

O[CH:2]=[CH2:1].[ClH:3]>>O[CH:2]([CH3:1])[Cl:3]
broken Cl3-H4; formed C1-H4, C2-Cl3
Ea = 25 kcal/mol

O[CH:2]=[CH2:1].[ClH:3]>>O[CH2:2][CH2:1][Cl:3]
broken Cl3-H4; formed C1-Cl3, C2-H4
Ea = 49 kcal/mol

C=[CH:1][OH:2].[ClH:3]>>C=[CH:1][Cl:3].[OH2:2]
broken C1-O2, Cl3-H4; formed C1-Cl3, O2-H4
Ea = 53 kcal/mol

O[B:3](/[CH:1]=C\[OH:2])[OH:4].[ClH:5]>>O[B-:3]([CH2:1]C=[O:2])([OH2+:4])[Cl:5]
broken O2-H6, Cl5-H7; formed C1-H7, B3-Cl5, O4-H6
Ea = 22 kcal/mol

OB(O)/[CH:1]=[CH:2]\O.[ClH:3]>>OB(O)[CH2:1][CH:2](O)[Cl:3]
broken Cl3-H4; formed C1-H4, C2-Cl3
Ea = 24 kcal/mol

O/C=C\[B:1](O)[OH:2].[ClH:3]>>O/C=C\[B:1](O)[Cl:3].[OH2:2]
broken B1-O2, Cl3-H4; formed B1-Cl3, O2-H4
Ea = 27 kcal/mol

OB(O)/[CH:1]=[CH:2]\O.[ClH:3]>>OB(O)[CH:1]([CH2:2]O)[Cl:3]
broken Cl3-H4; formed C1-Cl3, C2-H4
Ea = 51 kcal/mol

NC/[CH:1]=[CH:2]/O.[ClH:3]>>NC[CH2:1][CH:2](O)[Cl:3]
broken Cl3-H4; formed C1-H4, C2-Cl3
Ea = 26 kcal/mol

NC/[CH:1]=[CH:2]/O.[ClH:3]>>NC[CH:1]([CH2:2]O)[Cl:3]
broken Cl3-H4; formed C1-Cl3, C2-H4
Ea = 40 kcal/mol

OCC/[CH:1]=[CH:2]/O.[ClH:3]>>OCC[CH2:1][CH:2](O)[Cl:3]
broken Cl3-H4; formed C1-H4, C2-Cl3
Ea = 19 kcal/mol

OCC/[CH:1]=[CH:2]/O.[ClH:3]>>OCC[CH:1]([CH2:2]O)[Cl:3]
broken Cl3-H4; formed C1-Cl3, C2-H4
Ea = 42 kcal/mol

C[C:1](C/C=C/O)=[O:2].[ClH:3]>>C[C:1](C/C=C/O)([OH:2])[Cl:3]
broken Cl3-H4; formed C1-Cl3, O2-H4
Ea = 22 kcal/mol

CC(=O)C/[CH:1]=[CH:2]/O.[ClH:3]>>CC(=O)C[CH2:1][CH:2](O)[Cl:3]
broken Cl3-H4; formed C1-H4, C2-Cl3
Ea = 26 kcal/mol

CC(=O)C/[CH:1]=[CH:2]/O.[ClH:3]>>CC(=O)C[CH:1]([CH2:2]O)[Cl:3]
broken Cl3-H4; formed C1-Cl3, C2-H4
Ea = 41 kcal/mol

C[C:3]([CH2:2]/C=[CH:1]/O)=[O:4].[ClH:5]>>C[C@H:3](/[CH:2]=C\[C@H:1](O)[Cl:5])[OH:4]
broken C2-H6, Cl5-H7; formed C1-Cl5, C3-H6, O4-H7
Ea = 41 kcal/mol

O=[C:1](C/C=C/O)[CH3:2].[ClH:3]>>O=[C:1](C/C=C/O)[Cl:3].[CH4:2]
broken C1-C2, Cl3-H4; formed C1-Cl3, C2-H4
Ea = 55 kcal/mol